Computed reactant, transition state and product (gas phase, no zero-point energy; machine-learned potential, ±6 kJ/mol)

C#C/C(=N\SC)C(=O)Br → CN1SC=C=C1C(=O)Br

Reactant (Å):
C -0.0 0.3 3.0
C 0.3 0.5 1.9
C 0.7 0.7 0.5
N 0.1 0.1 -0.5
S -1.1 -1.0 -0.2
C -1.4 -1.5 -1.9
C 1.8 1.7 0.3
O 2.3 2.3 1.1
Br 2.2 1.9 -1.6
H -0.3 0.1 4.0
H -0.5 -1.9 -2.3
H -2.2 -2.2 -1.8
H -1.8 -0.6 -2.4

Transition state (Å), 235 kJ/mol above it:
C -0.7 -0.5 2.3
C 0.3 0.4 2.1
C 0.6 0.6 0.8
N -0.1 -0.1 -0.1
S -1.2 -1.0 0.7
C -0.9 -1.0 -2.0
C 1.7 1.6 0.3
O 2.3 2.3 0.9
Br 1.8 1.6 -1.7
H -1.2 -0.8 3.2
H 0.1 -1.3 -2.3
H -1.6 -1.7 -1.9
H -1.1 0.0 -2.4

Product (Å), at 69 kJ/mol:
C -0.8 -0.5 2.2
C 0.2 0.4 2.0
C 0.4 0.4 0.6
N -0.4 -0.4 -0.2
S -1.4 -1.3 0.8
C -0.5 -0.6 -1.6
C 1.5 1.4 0.1
O 2.1 2.0 0.8
Br 1.8 1.5 -1.8
H -1.2 -0.9 3.1
H 0.4 -1.0 -2.0
H -1.3 -1.3 -1.8
H -0.8 0.3 -2.1

Changing bonds at start, saddle and product (Å; atoms numbered as listed): S5–C6 1.79, 2.78, 2.65; C1–S5 3.62, 1.72, 1.71; N4–C6 2.60, 2.26, 1.47